Loss of hydrogen, calculated (electronic energies, gas phase; closed-shell steps only; machine-learned potential)

barrier in kcal/mol
C=C[C@H](O)[C@@](N)(C[SiH2]C)OC>>C=C[C@@H]1O[Si@H](C)C[C@@]1(N)OC.[H][H]  43.2 ± 0.8
CCB(CO)SC>>CCB(C=O)SC.[H][H]  93.8 ± 0.5
C[C@H](CO)O[Si@@H](C)F>>C[C@H](C=O)O[Si@@H](C)F.[H][H]  96.0 ± 0.6
C/C=C(/OC)O[C@H]1O[C@@H]1O>>C/C=C(/OC)OC(=O)C=O.[H][H]  54.1 ± 0.4
NC1(N)C=CC1[SiH3]>>N[C@]12C=C[C@H]1[SiH2]N2.[H][H]  61.1 ± 0.5
O=C(F)C1C[BH2-][OH+]C1>>O=C(F)C1CBOC1.[H][H]  26.4 ± 0.6
O=C1CC=CN1>>O=C1C=CC=N1.[H][H]  89.4 ± 0.4
COC(S)CSC>>COC(=S)CSC.[H][H]  84.6 ± 0.5
BO>>B=O.[H][H]  60.4 ± 0.2
CC1(BO)CCC1>>C=C/C=C(/C)BO.[H][H]  95.5 ± 2.1